Lowest calculated barriers found (electronic energies, gas phase; reactants and products apart; closed-shell steps only)

reaction, barrier, reaction energy (kJ/mol)
C=NO/C(O)=C(/C)C#CCC >> C=NOC(=O)C(C)C#CCC  235 ± 3  -63 ± 3
C/C=C1\CC(=O)C1=N >> C/C=C(C#[NH+])\C=C\[O-]  293 ± 2  179 ± 9
C/C=C1\CC(=O)C1=N >> C/C=C(/C#N)CC=O  327 ± 3  -71 ± 2
NNCC(O)C=C=CO >> N[NH+]1CC(O)C=C1[CH-]O  135 ± 3  84 ± 3
NNCC(O)C=C=CO >> NNCC(O)/C=C\C=O  219 ± 3  -90 ± 3
CC#CC/C(C)=C(\O)F >> C/C=C1\CC1(C)C(=O)F  154 ± 3  -74 ± 3
CC#CC/C(C)=C(\O)F >> C#CC.C=C(C)C(=O)F  180 ± 3  12 ± 3
CC#CC/C(C)=C(\O)F >> CC#CCC(C)=C=O.F  210 ± 3  49 ± 3
CC#CC/C(C)=C(\O)F >> CC#CCC(C)C(=O)F  259 ± 3  -91 ± 3
CC#CC/C(C)=C(\O)F >> CC1=CCC(C)=C(F)O1  296 ± 3  -113 ± 3
F[C@H]1N[C@H]1N=S.N=NC(F)CO >> OC[C@H](F)/N=N\SN[C@@H]1N[C@@H]1F  53 ± 9  -139 ± 9
F[C@H]1N[C@H]1N=S.N=NC(F)CO >> N=N[C@@H](F)COSN[C@@H]1N[C@@H]1F  131 ± 9  -115 ± 9
CC[C@](C)(N)[C@](C)(O)CO >> C.CC[C@](C)(N)[C@@H](O)C=O  343 ± 3  54 ± 3
CC[C@](C)(N)[C@](C)(O)CO >> C.CCC(=N)C(C)(O)CO  368 ± 9  48 ± 3
CC[C@](C)(N)[C@](C)(O)CO >> CC(=O)CO.CCC(C)N  383 ± 3  56 ± 3
CC[C@](C)(N)[C@](C)(O)CO >> C=C(N)CC.CC(O)CO  449 ± 3  99 ± 3
CC[C@](C)(N)[C@](C)(O)CO >> C.CCC(C)(N)/C(O)=C/O  465 ± 3  71 ± 3